Calculated start, saddle point and product (gas phase, no zero-point energy; machine-learned potential, ±2 kcal/mol)

CC1=CC=C=C1N → CC1=CC=CC1=N ([1,3] hydrogen shift)

14
reactant, positions in Å
C 1.212 -0.246 -1.418
C 0.017 -0.064 -0.548
C -1.292 -0.028 -0.831
C -2.068 0.185 0.463
C -1.278 0.287 1.571
C 0.033 0.135 0.933
N 1.134 0.177 1.622
H 1.889 0.610 -1.361
H 1.783 -1.136 -1.142
H 0.915 -0.357 -2.458
H -1.722 -0.138 -1.818
H -3.148 0.241 0.450
H 2.045 0.077 1.204
H 1.037 0.318 2.618

14
transition state, 18.8 kcal/mol above the reactant
C 0.186 0.530 -1.820
C 0.301 0.075 -0.405
C 1.381 -0.370 0.286
C 1.024 -0.722 1.707
C -0.295 -0.497 1.916
C -0.758 0.003 0.599
N -2.018 0.234 0.744
H 1.149 0.463 -2.321
H -0.153 1.565 -1.881
H -0.525 -0.080 -2.379
H 2.375 -0.460 -0.136
H 1.758 -1.094 2.406
H -1.864 -0.157 1.926
H -2.636 0.588 0.022

14
product, -61.6 kcal/mol relative to the reactant
C 0.067 0.547 -1.789
C 0.211 0.088 -0.380
C 1.305 -0.348 0.270
C 0.953 -0.696 1.669
C -0.357 -0.470 1.868
C -0.918 0.039 0.596
N -2.144 0.357 0.426
H 1.019 0.488 -2.311
H -0.281 1.580 -1.834
H -0.655 -0.065 -2.332
H 2.297 -0.438 -0.147
H 1.659 -1.069 2.394
H -0.938 -0.615 2.763
H -2.290 0.679 -0.530

Changing bonds at start, saddle and product (Å; atoms numbered as listed): N7–H14 1.01, 1.01, 1.02; C5–H14 2.54, 3.20, 3.29